Lowest calculated barriers found (gas phase, no zero-point energy; products apart; machine-learned potential)

Reactant: C=C=C1CC(F)C1=S
Product: FC1CC2=C1SC=C2
Barrier: 42.0 ± 0.6 kcal/mol
Reaction energy: -32.5 ± 0.6 kcal/mol

Reactant: C=C=C1CC(F)C1=S
Product: C=C1SC2=C1CC2F
Barrier: 42.6 ± 0.6 kcal/mol
Reaction energy: 19.7 ± 0.6 kcal/mol

Reactant: C=C=C1CC(F)C1=S
Product: C=C1CC(F)C1=C=S
Barrier: 52.6 ± 0.6 kcal/mol
Reaction energy: -8.8 ± 0.6 kcal/mol

Reactant: C=C=C1CC(F)C1=S
Product: C=C=C1CC(F)=C1S
Barrier: 59.5 ± 0.6 kcal/mol
Reaction energy: 5.4 ± 0.6 kcal/mol

Reactant: C=C=C1CC(F)C1=S
Product: C=C=C1C=CC1=S.F
Barrier: 68.2 ± 0.6 kcal/mol
Reaction energy: 13.9 ± 0.6 kcal/mol

Reactant: C=C=C1CC(F)C1=S
Product: C=CC(=C=S)/C=C/F
Barrier: 77.3 ± 2.1 kcal/mol
Reaction energy: -12.7 ± 0.6 kcal/mol